[3,3] sigmatropic shift, calculated barrier and reaction energy (gas phase, electronic energies; from a machine-learned potential)

barrier, reaction energy in kcal/mol
C=CCC(Br)=C=CC → C=CCC(C)C#CBr: 39.6 ± 0.6, +8.0 ± 0.6
C=C(C)C(N)N=C=CCl → C/C(=C/N)CC(Cl)C#N: 15.8 ± 0.7, -34.0 ± 0.6
C/C=C\C(N=O)OC=S → C/C=C\C=N\OSC=O: 34.8 ± 2.1, -11.0 ± 0.6
C#CCC/C(CF)=N\C → C=C=CN(C)C(=C)CF: 44.9 ± 0.6, +6.4 ± 0.6
C=C(C)OC(C)(C)C(=O)F → CC(=O)COC(F)=C(C)C: 45.4 ± 0.7, +14.2 ± 0.7
C=C1COC(=C)C(C)(N)O1 → C/C(N)=C1\CCC(=O)CO1: 30.8 ± 0.7, -18.2 ± 0.7